Computed reactions, easiest found (gas phase, no zero-point energy; reactants and products apart)

Reactions of C[C@H]1OCC[C@H](S)O1
* CC(O)OCCC=S, reaction energy +11.9 ± 0.6 kcal/mol, barrier 42.8 ± 0.6 kcal/mol
* C=COCCC(O)S, reaction energy +18.9 ± 0.6 kcal/mol, barrier 67.3 ± 0.6 kcal/mol
* C=COC(S)CCO, reaction energy +21.5 ± 0.6 kcal/mol, barrier 71.7 ± 0.6 kcal/mol
* CCOC(C)OC=S, reaction energy +7.6 ± 0.6 kcal/mol, barrier 82.8 ± 0.6 kcal/mol
* C=C[C@H](S)O[C@@H](C)O, reaction energy +13.3 ± 0.6 kcal/mol, barrier 88.6 ± 0.6 kcal/mol
* C[C@H]1OC[C@@H](CS)O1, reaction energy +2.6 ± 0.6 kcal/mol, barrier 97.0 ± 0.6 kcal/mol

---

Reactions of CC1CON(C)C(S)=N1
* CC1CON(C)C(=S)N1, reaction energy -14.2 ± 0.6 kcal/mol, barrier 22.9 ± 0.6 kcal/mol
* C/C=N/C(S)=N/C.C=O, reaction energy -4.4 ± 0.6 kcal/mol, barrier 29.1 ± 0.6 kcal/mol
* CC1CO[NH+](C)C([S-])=N1, reaction energy +16.2 ± 0.6 kcal/mol, barrier 33.5 ± 0.7 kcal/mol
* CNOCC(C)N=C=S, reaction energy +0.1 ± 0.6 kcal/mol, barrier 35.5 ± 0.7 kcal/mol
* C=N/C(S)=N\C(C)CO, reaction energy -20.7 ± 0.6 kcal/mol, barrier 64.4 ± 0.6 kcal/mol

---

Reactions of NCC(O)(O)OC1C=COO1
* NCC(O)(O)OC(=O)CC=O, reaction energy -78.4 ± 0.8 kcal/mol, barrier 20.7 ± 2.1 kcal/mol
* NCC(=O)OC1C=COO1.O, reaction energy +3.1 ± 0.8 kcal/mol, barrier 44.2 ± 0.8 kcal/mol
* NCC(=O)O.OC1C=COO1, reaction energy +1.9 ± 0.8 kcal/mol, barrier 46.8 ± 0.8 kcal/mol

---

Reactions of ClC1=C2ONCC12
* C=N.O=C1C=C1Cl, reaction energy -42.9 ± 0.5 kcal/mol, barrier 7.1 ± 0.5 kcal/mol

---

Reactions of C=C=CC[Si](C)(F)NC
* C=C1[CH-]C[Si](C)(F)[NH+]1C, reaction energy +30.4 ± 0.6 kcal/mol, barrier 37.6 ± 0.6 kcal/mol
* C#CC=C.CN[SiH](C)F, reaction energy +33.0 ± 0.6 kcal/mol, barrier 73.7 ± 0.6 kcal/mol
* C/N=[Si](/C)F.C=C=CC, reaction energy +54.1 ± 0.6 kcal/mol, barrier 85.8 ± 0.6 kcal/mol

---

Reactions of C1C2=C1S2.C=C=C(O)[SiH3]
* C#C[C@](O)([SiH3])[C@@]12C[C@@H]1S2, reaction energy -81.0 ± 0.6 kcal/mol, barrier -0.5 ± 0.7 kcal/mol
* C=C=C(O)[SiH2][C@]12C[C@H]1S2, reaction energy -98.3 ± 0.6 kcal/mol, barrier 5.8 ± 0.6 kcal/mol